Computed reactions, easiest found (gas phase, no zero-point energy; products apart, ions in contact; closed-shell steps only)

**N#Cn1[pH][nH]c(=O)c1=O**

| product | barrier (kcal/mol) | reaction energy (kcal/mol) | kind |
|---|---|---|---|
| N#CN1[PH]#[N+]C(O)=C1[O-] | 48.6 ± 0.6 | +1.6 ± 0.6 | [1,3] hydrogen shift |
| N#C/N=P/NC(=O)C=O | 55.4 ± 0.7 | +9.4 ± 0.6 |  |
| O=C1N=C=NPNC1=O | 64.5 ± 0.6 | +16.6 ± 0.6 | [1,3] shift of a group |
| N#CN(P=N)C(=O)C=O | 67.9 ± 0.8 | +26.7 ± 0.6 |  |
| N#Cn1p[nH+]c(O)c1[O-] | 79.7 ± 0.7 | +12.0 ± 0.7 | [1,4] hydrogen shift |

**CC1=NO[C@@H](N)C[C@H]1C**

| product | barrier (kcal/mol) | reaction energy (kcal/mol) | kind |
|---|---|---|---|
| C/C(=N/O)C(C)CC=N | 54.3 ± 0.6 | +11.0 ± 0.6 |  |
| C[C@H](CC=N)[C@H](C)N=O | 54.6 ± 0.6 | +29.7 ± 0.6 |  |
| C/C=C(\C)N=O.C=CN | 57.1 ± 0.7 | +47.7 ± 0.6 | retro-[4+2] cycloaddition |
| C/C(=N/O)C(C)/C=C/N | 61.8 ± 0.7 | +13.2 ± 0.6 |  |
| CC1=NOC=CC1C.N | 73.7 ± 0.6 | +18.4 ± 0.6 | loss of ammonia |
| C[C@H](/C=C/N)[C@H](C)N=O | 78.2 ± 0.6 | +30.1 ± 0.6 |  |

**CCCCN(CC)/N=C(\C)P**

| product | barrier (kcal/mol) | reaction energy (kcal/mol) | kind |
|---|---|---|---|
| C=C(P)/N=N/CCCC.CC | 68.6 ± 0.8 | +18.1 ± 0.8 | loss of ethane |
| C.CCCCN(CC)N=C=P | 92.2 ± 0.8 | +18.3 ± 0.8 | loss of methane |

**C=C(Cl)C(Cl)(CC)OON**

| product | barrier (kcal/mol) | reaction energy (kcal/mol) | kind |
|---|---|---|---|
| C=C(Cl)C([O-])(Cl)CC.[NH2+]=O | 16.6 ± 2.1 | +15.1 ± 2.1 | dissociation |
| C=C(Cl)C(=O)CC.[Cl-].[NH2+]=O | 26.1 ± 2.1 | +5.9 ± 2.1 |  |

**CC(C)SC(Br)(CN)CO**

| product | barrier (kcal/mol) | reaction energy (kcal/mol) | kind |
|---|---|---|---|
| Br.CC(C)S/C(=C/N)CO | 34.2 ± 0.7 | +15.5 ± 0.7 | loss of hydrogen bromide |
| C=CC.NCC(S)(Br)CO | 72.1 ± 0.7 | +24.6 ± 0.7 | loss of propene |
| Br.C=O.CC(C)S[C]CN | 73.6 ± 0.7 | +87.6 ± 0.7 |  |
| C=O.CC(C)SC(Br)CN | 96.6 ± 0.7 | +21.8 ± 0.7 | loss of formaldehyde |

**CC(C)C(=O)C(=O)NN**

| product | barrier (kcal/mol) | reaction energy (kcal/mol) | kind |
|---|---|---|---|
| CC(C)/C(O)=C(\[O-])N=[NH2+] | 33.4 ± 0.6 | +29.6 ± 0.6 | [1,4] hydrogen shift |
| CC(C)C(=O)C(O)N=N | 60.6 ± 0.6 | +22.6 ± 0.6 |  |
| CC(C)=C(O)C(=O)NN | 75.3 ± 0.6 | +7.2 ± 0.6 | [1,3] hydrogen shift |
| C=CC.NNC(=O)C=O | 77.9 ± 0.7 | +32.8 ± 0.6 | loss of propene |